Lowest calculated barriers found (gas phase, no zero-point energy; reactants and products apart; closed-shell steps only; machine-learned potential)

{
 "reactant": "CC1(S)C=C(Br)C1=O",
 "reactions_kcal_mol": [
  {
   "product": "C/C(S)=C/C(Br)=C=O",
   "barrier": 35.4,
   "reaction_energy": 2.5,
   "error": 0.6,
   "type": "ring opening"
  },
  {
   "product": "CC(=S)CC(Br)=C=O",
   "barrier": 52.1,
   "reaction_energy": 4.1,
   "error": 2.1
  },
  {
   "product": "C[C@@]12S[C@@H]1[C@@H](Br)C2=O",
   "barrier": 59.7,
   "reaction_energy": -3.9,
   "error": 0.6
  },
  {
   "product": "C=C(Br)C(=O)C(C)=S",
   "barrier": 73.7,
   "reaction_energy": -2.0,
   "error": 0.6
  }
 ]
}

---

{
 "reactant": "CC=C=C(CC)C(=S)CN",
 "reactions_kcal_mol": [
  {
   "product": "C/C=C1/[NH2+]CC([S-])=C1CC",
   "barrier": 18.3,
   "reaction_energy": -4.1,
   "error": 0.7,
   "type": "ring closure (ring of 5)"
  },
  {
   "product": "C=CC1=C(CC)C1(S)CN",
   "barrier": 46.0,
   "reaction_energy": 17.6,
   "error": 0.9
  },
  {
   "product": "C=C.CC=C=C=C(S)CN",
   "barrier": 61.7,
   "reaction_energy": 38.8,
   "error": 0.7,
   "type": "loss of ethylene"
  }
 ]
}

---

{
 "reactant": "NC1(N)CC(P)O1",
 "reactions_kcal_mol": [
  {
   "product": "N=C(N)CC(O)P",
   "barrier": 21.5,
   "reaction_energy": -14.0,
   "error": 0.5
  },
  {
   "product": "NC(N)(O)CC=P",
   "barrier": 46.8,
   "reaction_energy": -9.8,
   "error": 0.5
  },
  {
   "product": "C=CP.NC(N)=O",
   "barrier": 50.0,
   "reaction_energy": -14.6,
   "error": 0.6,
   "type": "retro-[2+2] cycloaddition"
  }
 ]
}

---

{
 "reactant": "CC[C@@H]1C[C@@]1(O)[C@@H](C)O",
 "reactions_kcal_mol": [
  {
   "product": "CC[C@H](C)C(=O)[C@@H](C)O",
   "barrier": 68.8,
   "reaction_energy": -22.1,
   "error": 0.4
  },
  {
   "product": "CC/C(C)=C(\\O)C(C)O",
   "barrier": 72.8,
   "reaction_energy": -9.8,
   "error": 0.4
  }
 ]
}

---

{
 "reactant": "CCCOC(C)(F)CF",
 "reactions_kcal_mol": [
  {
   "product": "C=C(CF)OCCC.F",
   "barrier": 53.0,
   "reaction_energy": 19.5,
   "error": 0.6,
   "type": "loss of hydrogen fluoride"
  },
  {
   "product": "CCCO/C(C)=C/F.F",
   "barrier": 55.6,
   "reaction_energy": 21.1,
   "error": 0.6,
   "type": "loss of hydrogen fluoride"
  },
  {
   "product": "CCCO/C(C)=C\\F.F",
   "barrier": 56.0,
   "reaction_energy": 22.1,
   "error": 0.6,
   "type": "loss of hydrogen fluoride"
  },
  {
   "product": "C=CC.CC(O)(F)CF",
   "barrier": 68.8,
   "reaction_energy": 13.4,
   "error": 0.6,
   "type": "loss of propene"
  },
  {
   "product": "C=C(F)CF.CCCO",
   "barrier": 76.6,
   "reaction_energy": 28.3,
   "error": 0.6
  },
  {
   "product": "C/C(F)=C/F.CCCO",
   "barrier": 82.3,
   "reaction_energy": 28.7,
   "error": 0.6
  },
  {
   "product": "C/C(F)=C\\F.CCCO",
   "barrier": 83.1,
   "reaction_energy": 28.8,
   "error": 0.6
  }
 ]
}

---

{
 "reactant": "CC1=NC(C)CN1",
 "reactions_kcal_mol": [
  {
   "product": "C=C1NCC(C)N1",
   "barrier": 71.2,
   "reaction_energy": 12.3,
   "error": 0.5,
   "type": "[1,3] hydrogen shift"
  },
  {
   "product": "C=[NH+][C-](C)/N=C/C",
   "barrier": 80.0,
   "reaction_energy": 47.0,
   "error": 2.1,
   "type": "ring opening"
  },
  {
   "product": "CC(=N)N=C(C)C",
   "barrier": 81.5,
   "reaction_energy": 9.1,
   "error": 0.5
  },
  {
   "product": "C.CC1=NCC=N1",
   "barrier": 81.8,
   "reaction_energy": 15.7,
   "error": 0.5,
   "type": "loss of methane"
  },
  {
   "product": "CC(=N)N1CC1C",
   "barrier": 82.2,
   "reaction_energy": 27.8,
   "error": 2.1,
   "type": "[1,3] shift of a group"
  },
  {
   "product": "C/C=N\\C(C)=N/C",
   "barrier": 105.7,
   "reaction_energy": 20.7,
   "error": 0.5
  }
 ]
}

---

{
 "reactant": "C=CC/N=N/C.C[C@H](S)[C@@H](C)S",
 "reactions_kcal_mol": [
  {
   "product": "C/N=N/C[C@@H](C)S[C@@H](C)[C@@H](C)S",
   "barrier": 50.4,
   "reaction_energy": -24.1,
   "error": 2.2,
   "type": "addition"
  }
 ]
}

---

{
 "reactant": "COCCC(C)C=O",
 "reactions_kcal_mol": [
  {
   "product": "C/C=C/O.C=COC",
   "barrier": 62.4,
   "reaction_energy": 29.1,
   "error": 0.4
  },
  {
   "product": "COCC/C(C)=C/O",
   "barrier": 75.0,
   "reaction_energy": 8.3,
   "error": 0.3,
   "type": "[1,3] hydrogen shift"
  },
  {
   "product": "C/C=C/COC.C=O",
   "barrier": 77.7,
   "reaction_energy": 31.8,
   "error": 0.3,
   "type": "loss of formaldehyde"
  },
  {
   "product": "C=CCCOC.C=O",
   "barrier": 82.4,
   "reaction_energy": 33.2,
   "error": 0.4,
   "type": "loss of formaldehyde"
  },
  {
   "product": "C=O.CCC(C)C=O",
   "barrier": 90.2,
   "reaction_energy": 9.7,
   "error": 2.0,
   "type": "loss of formaldehyde"
  },
  {
   "product": "CCCCOCC=O",
   "barrier": 96.4,
   "reaction_energy": 2.4,
   "error": 0.3
  }
 ]
}